Calculated reactions, lowest barriers found (gas phase, electronic energies; products apart; machine-learned potential, ±0.6 kcal/mol)

# N=C(Cl)/C=N\OCP

| product | barrier (kcal/mol) | reaction energy (kcal/mol) | kind |
|---|---|---|---|
| Cl.N#C/C=N\OCP | 41.8 | 2.3 | loss of hydrogen chloride |
| C=P.N=C(Cl)CN=O | 51.3 | 28.0 |  |
| O=N/C=C(/Cl)NCP | 60.4 | 4.0 | [1,5] shift of a group |
| NC(Cl)=C=NOCP | 69.6 | 23.2 | [1,3] hydrogen shift |

# C=C1CSP(Cl)#CC1=O

| product | barrier (kcal/mol) | reaction energy (kcal/mol) | kind |
|---|---|---|---|
| C=C1CSP=C(Cl)C1=O | 13.9 | -43.0 | [1,2] shift of a group |

# C=N/C(O)=C/C(=O)N(C)C=N

| product | barrier (kcal/mol) | reaction energy (kcal/mol) | kind |
|---|---|---|---|
| C=NC(=O)/C=C(\O)N(C)C=N | 9.8 | 7.5 | [1,5] hydrogen shift |
| C#N.C=N/C(O)=C/C(O)=N\C | 41.9 | 30.9 | loss of hydrogen cyanide |
| C=N[C@@H](O)[C@H]1N=CN(C)C1=O | 94.9 | -0.5 |  |
| C#N.CN(C=N)/C(O)=C/[C]O | 98.0 | 87.4 | loss of hydrogen cyanide |